Isomers by computed energy, kcal/mol (gas phase, no zero-point energy; best shapes found; machine-learned potential)

isomer,energy
CCN[SiH2]NC(C)=O,0.0
CC(=O)N[SiH2]CCN,15.4 ± 0.6
CC(=O)C(N)C[SiH2]N,26.8 ± 0.6
C/C(O)=N\[SiH2]CCN,30.3 ± 0.6

isomer,energy
C#C[SiH2]C,0.0
C[SiH]1C=C1,8.3 ± 0.3
C=C1C[SiH2]1,21.5 ± 0.3
C=C=[SiH]C,23.0 ± 0.3
[SiH3]C1=CC1,31.9 ± 0.3

isomer,energy
CC#CC(O)(CC)CF,0.0
CC#CC(C)(CO)CF,1.4 ± 0.6
C/C=C1/OC1(CC)CF,5.4 ± 0.6

isomer,energy
C/C(=C/N)C(=O)S,0.0
CC(C=N)C(O)=S,12.0 ± 0.5
C/C(C=N)=C(/O)S,12.3 ± 0.5

isomer,energy
CC(=O)N(C)C#CO,0.0
C/C(O)=[N+](/C)C#C[O-],13.1 ± 0.6
C[N+]1=C(O)CC(O)=[C-]1,17.8 ± 0.6
C=C(O)[N+](C)=C=C[O-],19.9 ± 0.6
C=C(O)N(C)C#CO,24.7 ± 0.6

isomer,energy
CC(C)C1=COCCC1,0.0
C=C(CCC=O)C(C)C,5.8 ± 0.4
C=CCC(C=O)C(C)C,7.2 ± 0.4
C[C@H]1C[C@]12CCCOC2,10.4 ± 0.4
C=CC/C(=C\O)C(C)C,13.2 ± 0.4

isomer,energy
CC[SiH2]Cc1cccs1,0.0
C=C1C=CC([SiH2]CC)S1,15.8 ± 0.6
CC[Si@H]1C[C@]12C=CCS2,32.0 ± 0.6
C=C=CC(=S)C[SiH2]CC,42.6 ± 0.6
CC[SiH2]C=C=C/C=C\S,45.5 ± 0.6
CC[SiH2]CC=C=CC=S,47.3 ± 0.6
C1=C[C@H]2C[SiH2]CC[C@H]1S2,56.6 ± 0.6

isomer,energy
C=NC(=S)C(=O)Br,0.0
C=NC(=C=O)SBr,5.1 ± 0.5
O=C1CN=C1SBr,7.6 ± 0.5
O=C1S/C1=N\CBr,10.8 ± 0.5

isomer,energy
C[C@H]1C(=O)C=C[C@@H]1N,0.0
CC1CN=CCC1=O,1.6 ± 0.6
CC1C=NCCC1=O,2.2 ± 0.6
C/C=C/N/C=C\C=O,12.7 ± 0.6
C[C@H]1C(=O)C[C@@H]2N[C@H]12,13.1 ± 0.6
CC1=C(O)C[C@@H]2N[C@H]12,24.3 ± 0.6
C[C@H]1C(O)=C[C@@H]2N[C@H]12,25.3 ± 0.6
C=C[C@H]1N[C@H]1CC=O,38.1 ± 0.6
C[C@@H]1[C@@H]2[C@@H]3C[C@@]1(O)N23,49.2 ± 0.6
C=C(O)[C@H](C)[C@@H]1C=N1,50.3 ± 0.6
C/C=C(/O)CC1C=N1,51.1 ± 0.6

isomer,energy
C=CCO[SiH2]CCO,0.0
CC(=O)C[SiH2]CCO,0.8 ± 0.6
O=CCC[SiH2]CCO,10.4 ± 0.6
OCC[SiH2]CC1CO1,30.4 ± 0.6